Isomers, calculated energies in kcal/mol (gas phase, no zero-point energy; best shapes found; machine-learned potential, ±0.5 kcal/mol)

CC1CNC=CS1 ≈ C[C@H]1CN[C@H]2S[C@@H]12 < C[C@H]1CN=C[C@H]1S < CC1CNC=C1S < CC1C=C(S)NC1 < CC1CNCC1=S
0.0, 0.0, 0.4, 3.6, 3.9, 4.0